Computed activation energies (gas phase, electronic energies; closed-shell steps only)

C/[O+]=C(\O)CC(C)=O
* COC(=O)CC(C)=[OH+], barrier 223 ± 1 kJ/mol
* CO/C(O)=C/C(C)=[OH+], barrier 255 ± 1 kJ/mol

COC(F)(OC)OCCl
* COC1(OC)OC1Cl.F, barrier 243 ± 3 kJ/mol
* COC1(OCCl)CO1.F, barrier 272 ± 3 kJ/mol
* COC1(F)OCCO1.Cl, barrier 290 ± 3 kJ/mol
* COC.O=C(F)OCCl, barrier 309 ± 3 kJ/mol
* COC(=O)F.COCCl, barrier 312 ± 3 kJ/mol
* CF.COC(=O)OCCl, barrier 333 ± 3 kJ/mol
* COC(F)(COCl)OC, barrier 434 ± 9 kJ/mol

C=CC(=C)[SiH3]
* [SiH3]C1=CCC1, barrier 188 ± 2 kJ/mol
* C=C1[SiH2]C1C, barrier 253 ± 2 kJ/mol
* C/C=C1/C[SiH2]1, barrier 255 ± 8 kJ/mol
* C=C=CC[SiH3], barrier 280 ± 1 kJ/mol
* C=CC(C)=[SiH2], barrier 295 ± 2 kJ/mol

CC/C=C/[C@H](C)[C@@](O)(F)Cl
* CC/C=C/C(C)C(=O)F.Cl, barrier 132 ± 3 kJ/mol
* CC/C=C/C(C)C(=O)Cl.F, barrier 182 ± 3 kJ/mol
* C/C=C\CCC.O=C(F)Cl, barrier 195 ± 3 kJ/mol
* CC/C=C/C(C)=C(\O)F.Cl, barrier 197 ± 3 kJ/mol
* CCC[C@@H](Cl)[C@H](C)C(=O)F, barrier 214 ± 3 kJ/mol
* CC[C@@H]1C[C@H](C)[C@@](F)(Cl)O1, barrier 279 ± 3 kJ/mol

NC1(C=S)OCOO1
* C=O.[NH2+]=C(C=S)O[O-], barrier 126 ± 2 kJ/mol
* N=C(C=S)OCOO, barrier 159 ± 3 kJ/mol
* NC(=C=S)OOCO, barrier 196 ± 3 kJ/mol
* NC1=CSOCOO1, barrier 203 ± 9 kJ/mol

C[C@H](CCl)[C@H](C=N)NS
* C[C@H](CCl)[C@H]1NS[C@H]1N, barrier 162 ± 9 kJ/mol
* C=CC.N=CC(Cl)NS, barrier 247 ± 3 kJ/mol
* C=C(C)C(C=N)NS.Cl, barrier 254 ± 3 kJ/mol
* CC(CCl)/C(=C\N)NS, barrier 304 ± 3 kJ/mol